Calculated reaction path (gas phase, electronic energies; from a machine-learned potential, ±3 kJ/mol)

O=C(O)CCC(=O)CC(O)Cl → C=C(O)CCC(=O)O.O=CCl

Start (Å)
C 1.719 0.017 -1.702
O 1.063 -0.766 -2.639
C 1.781 -0.638 -0.325
C 0.378 -0.840 0.200
O -0.408 -1.541 -0.409
C -0.027 -0.145 1.479
Cl 3.398 0.278 -2.275
C -1.515 0.132 1.512
C -1.886 1.086 0.411
O -1.107 1.575 -0.368
O -3.203 1.345 0.389
H 1.285 1.014 -1.643
H 0.407 -1.295 -2.161
H 2.373 -0.021 0.346
H 2.260 -1.611 -0.437
H 0.266 -0.794 2.309
H 0.543 0.777 1.577
H -1.824 0.567 2.463
H -2.092 -0.782 1.372
H -3.353 1.955 -0.345

Saddle point (Å), 149 kJ/mol above the start
C 1.273 -0.047 -1.920
O 0.513 -0.932 -2.364
C 1.829 -0.563 -0.149
C 0.604 -0.947 0.388
O -0.077 -1.880 -0.208
C -0.068 -0.290 1.551
Cl 2.926 0.096 -2.692
C -1.501 0.133 1.260
C -1.551 1.316 0.336
O -0.594 1.825 -0.191
O -2.804 1.762 0.161
H 0.937 0.970 -1.727
H 0.157 -1.780 -1.219
H 2.359 0.254 0.319
H 2.443 -1.353 -0.556
H -0.077 -1.027 2.358
H 0.530 0.556 1.880
H -2.027 0.396 2.177
H -2.060 -0.681 0.797
H -2.752 2.509 -0.449

Product (Å), 64 kJ/mol from the start
C 1.213 -0.016 -2.624
O 1.101 -1.193 -2.753
C 1.888 -1.033 0.490
C 0.560 -0.984 0.608
O -0.308 -1.585 -0.253
C -0.158 -0.288 1.726
Cl 2.058 0.974 -3.804
C -1.482 0.343 1.322
C -1.368 1.381 0.246
O -0.367 1.688 -0.354
O -2.556 1.963 -0.002
H 0.831 0.588 -1.797
H 0.175 -1.858 -1.044
H 2.511 -0.506 1.195
H 2.366 -1.599 -0.296
H -0.370 -1.019 2.510
H 0.509 0.458 2.154
H -1.961 0.813 2.180
H -2.177 -0.415 0.959
H -2.407 2.604 -0.708

Bond lengths, start to saddle to product (Å; atoms in order): C1–C3 1.53, 1.93, 3.34; O2–H13 0.97, 1.47, 2.05; O5–H13 1.95, 1.04, 0.97